Calculated relative energies of isomers, kcal/mol (gas phase, electronic energies; best shapes found; ±0.6 kcal/mol)

CCC1(NC)OCNO1  0.0
CC/C(=N\C)ONCO  5.8
CNC1(C)COCNO1  7.3
CC/C(=N/C)ONCO  12.3

CC1=CNC(O)CC1  0.0
C[C@]12CC[C@H](NC1)O2  1.2
CC1(O)CC=CNC1  1.6
CC1(O)CCC=NC1  2.4
CC1=CCC(O)NC1  4.4
C=C1CCC(O)NC1  7.3
C[C@]12CN[C@H](CO1)C2  8.7